Loss of ketene, calculated reaction energy (gas phase, electronic energies; products apart; closed-shell steps only)

reaction energy in eV
CC(=O)OC=S>>C=C=O.OC=S  1.24 ± 0.02
CC(=O)[C@H]1CC[C@@H](C(C)=O)C1=O>>C=C=O.CC(=O)C1CCC=C1O  1.68 ± 0.02
C#C[C@@H]1CC[C@@H](OC(C)=O)C1=O>>C#C[C@@H]1CC[C@@H](O)C1=O.C=C=O  1.66 ± 0.02
CC(=O)NC1CCCC1=O>>C=C=O.NC1CCCC1=O  1.86 ± 0.03
CO[C@@H]1CC[C@@H](NC(C)=O)C1=O>>C=C=O.CO[C@@H]1CC[C@@H](N)C1=O  1.84 ± 0.04
CC(=O)N[C@@H]1CC[C@@H](C#N)C1=O>>C=C=O.N#C[C@@H]1CC[C@@H](N)C1=O  1.85 ± 0.04
C=COCC(=O)N(C)C>>C=C(O)N(C)C.C=C=O  1.12 ± 0.03
CC(=O)O[C@@H]1CC[C@H](CF)C1=O>>C=C=O.O=C1[C@@H](CF)CC[C@H]1O  1.66 ± 0.04
CC#CC#CC#CC(C)=O>>C#CC#CC#CC.C=C=O  1.23 ± 0.02
COC(Br)(Br)C(C)=O>>C=C=O.COC(Br)Br  1.24 ± 0.02
CC(=O)[C@@H]1CC[C@@H](P(C)C)C1=O>>C=C=O.CP(C)C1CCCC1=O  1.31 ± 0.04
C=C(O)[C@@H](O)[C@@H](F)SS>>C=C=O.OCC(F)SS  0.88 ± 0.03